Easiest reactions found, calculated (gas phase, electronic energies; reactants and products apart; closed-shell steps only; from a machine-learned potential)

reactant: C=C=C1CN(CO)C1C
product: C=C=C1CNC1C.C=O
reaction energy: 20.7 ± 0.6 kcal/mol
barrier: 43.0 ± 0.6 kcal/mol


reactant: CC[C@](C)(Cl)[C@H](C)Br
product: C/C=C(\C)C(C)Br.Cl
reaction energy: 18.2 ± 0.6 kcal/mol
barrier: 48.4 ± 0.6 kcal/mol

reactant: CC[C@](C)(Cl)[C@H](C)Br
product: C=C(CC)C(C)Br.Cl
reaction energy: 20.1 ± 0.6 kcal/mol
barrier: 50.1 ± 0.6 kcal/mol

reactant: CC[C@](C)(Cl)[C@H](C)Br
product: CC/C(C)=C(\C)Br.Cl
reaction energy: 19.9 ± 0.6 kcal/mol
barrier: 53.3 ± 0.6 kcal/mol

reactant: CC[C@](C)(Cl)[C@H](C)Br
product: Br.C=CC(C)(Cl)CC
reaction energy: 23.0 ± 0.6 kcal/mol
barrier: 56.3 ± 0.6 kcal/mol

reactant: CC[C@](C)(Cl)[C@H](C)Br
product: CC(Br)C(C)(C)CCl
reaction energy: 1.6 ± 0.6 kcal/mol
barrier: 67.6 ± 0.6 kcal/mol

reactant: CC[C@](C)(Cl)[C@H](C)Br
product: CC[C@H](C)[C@](C)(Cl)Br
reaction energy: 4.7 ± 0.6 kcal/mol
barrier: 69.6 ± 0.6 kcal/mol


reactant: CC1(C)COCO1
product: C=C(C)COCO
reaction energy: 11.6 ± 0.3 kcal/mol
barrier: 66.9 ± 0.3 kcal/mol

reactant: CC1(C)COCO1
product: CC(C)=COCO
reaction energy: 7.9 ± 0.3 kcal/mol
barrier: 77.3 ± 0.3 kcal/mol

reactant: CC1(C)COCO1
product: C=O.CCC(C)=O
reaction energy: 10.9 ± 0.3 kcal/mol
barrier: 78.7 ± 0.4 kcal/mol

reactant: CC1(C)COCO1
product: COC(C)(C)C=O
reaction energy: 6.0 ± 0.3 kcal/mol
barrier: 85.9 ± 2.0 kcal/mol

reactant: CC1(C)COCO1
product: CC(C)COC=O
reaction energy: -15.0 ± 0.3 kcal/mol
barrier: 86.4 ± 2.0 kcal/mol

reactant: CC1(C)COCO1
product: C.CC1=[O+][CH-]OC1
reaction energy: 76.8 ± 2.0 kcal/mol
barrier: 96.0 ± 0.3 kcal/mol


reactant: COON(C)F.O=C1CSC1O
product: COC(O)C(=O)CSON(C)F
reaction energy: -54.5 ± 0.8 kcal/mol
barrier: 32.5 ± 0.8 kcal/mol


reactant: C=N/C(Cl)=N/CC
product: CCN=C=NCCl
reaction energy: -2.6 ± 0.5 kcal/mol
barrier: 29.9 ± 0.5 kcal/mol

reactant: C=N/C(Cl)=N/CC
product: C#N.CCN[C]Cl
reaction energy: 33.1 ± 0.5 kcal/mol
barrier: 73.1 ± 0.6 kcal/mol

reactant: C=N/C(Cl)=N/CC
product: C/N=C(/Cl)N1CC1
reaction energy: 17.1 ± 0.5 kcal/mol
barrier: 76.6 ± 0.5 kcal/mol


reactant: NC1=C(Cl)OCC1
product: NC1(C(=O)Cl)CC1
reaction energy: -7.0 ± 0.5 kcal/mol
barrier: 46.6 ± 2.1 kcal/mol

reactant: NC1=C(Cl)OCC1
product: NC1=C(Cl)[OH+]C[CH-]1
reaction energy: 66.3 ± 0.5 kcal/mol
barrier: 80.2 ± 0.5 kcal/mol

reactant: NC1=C(Cl)OCC1
product: CCOC(Cl)=C=N
reaction energy: 29.9 ± 0.5 kcal/mol
barrier: 110.9 ± 0.5 kcal/mol